Calculated reactions, lowest barriers found (electronic energies, gas phase; products apart)

C=N/C(N)=C(/OC)SCC
* CCSC1(OC)CN=C1N, activation energy 126 ± 3 kJ/mol, reaction energy -16 ± 3 kJ/mol
* C=C.C=NC(N)C(=S)OC, activation energy 196 ± 3 kJ/mol, reaction energy 68 ± 3 kJ/mol
* COC1=C(N)NCC(C)S1, activation energy 359 ± 3 kJ/mol, reaction energy -74 ± 3 kJ/mol


C=C(C)OCC(C)C#CC
* C=C(C)C#CC.CC(C)=O, activation energy 207 ± 2 kJ/mol, reaction energy 7 ± 2 kJ/mol
* C=C(C)C(C)=C=CC.C=O, activation energy 304 ± 9 kJ/mol, reaction energy 61 ± 2 kJ/mol
* CC#CC1COC(C)(C)C1, activation energy 386 ± 2 kJ/mol, reaction energy -61 ± 2 kJ/mol